Ring opening: 16 computed examples (gas phase, electronic energies; closed-shell steps only)

reaction energy, barrier in eV
ClC1N=C[C]O1 | O=C=C/N=C/Cl | -1.53 ± 0.02 | 0.32 ± 0.02
CC1(F)CN2ON2S1 | CC1(F)C[N+]([O-])=NS1 | -1.90 ± 0.03 | 0.74 ± 0.09
N=C=C(CF)C1=CON1 | N=C=C(CF)C(=N)C=O | -2.73 ± 0.03 | 0.80 ± 0.03
CC(O)(C(=O)Cl)N1OS1 | CC(O)(N=S=O)C(=O)Cl | -2.82 ± 0.03 | 0.85 ± 0.09
CC1=C([SiH2]N)SC1S | C/C(=C\S)C(=S)[SiH2]N | -0.11 ± 0.02 | 0.92 ± 0.02
O[C@H]1N=C(F)[C@@H]1Br | O/C=N/C(F)=C/Br | -0.47 ± 0.02 | 0.97 ± 0.02
C1SC2=C1[SiH2]2 | C=C1[SiH2]C1=S | -0.56 ± 0.02 | 1.06 ± 0.09
C[C@]1(CCl)C=C[C@H]1F | C/C(=C/C=C/F)CCl | -0.37 ± 0.02 | 1.33 ± 0.03
CC1(F)CN2ON2S1 | CC1(F)C[N-]ON=[S+]1 | 0.40 ± 0.03 | 1.62 ± 0.09
C/C=C1/C(S)=CC1Cl | CC=C=C(S)/C=C/Cl | 0.34 ± 0.02 | 1.64 ± 0.02
C=C(O)COCC1=CCC1 | C=CC(=C)COCC(=C)O | -0.33 ± 0.02 | 1.65 ± 0.02
S=NC1CSC1 | C=[S+]C/C=N/[S-] | 1.01 ± 0.09 | 1.68 ± 0.09
CC[C@]1(N)SCN[C@H]1F | C=[NH+][C@@H](F)[C@@](N)([S-])CC | 1.79 ± 0.03 | 1.99 ± 0.03
CC(=S)NC1(C)CN1 | [CH2-]/[NH+]=C(/C)NC(C)=S | 1.03 ± 0.02 | 2.21 ± 0.03
CN1CC1(O)CSC#CN | [CH2-]/[N+](C)=C(\O)CSC#CN | 0.96 ± 0.03 | 2.21 ± 0.03
O=C1NCCS1 | O=C=[NH+]CC[S-] | 3.15 ± 0.09 | 3.25 ± 0.09